Calculated reactions (gas phase, electronic energies; closed-shell steps only)

Reactions of N[C@@H]1OC[C@H]1SS
→ C=O.N/C=C/SS: barrier 190 ± 2 kJ/mol


Reactions of CC(C)(C#CF)CF
→ CC(C)=C=C(F)CF: barrier 313 ± 2 kJ/mol
→ CC1(CF)C/C1=C/F: barrier 327 ± 9 kJ/mol
→ CC(F)=C=C(C)CF: barrier 343 ± 9 kJ/mol
→ CC(C)(F)CC#CF: barrier 346 ± 2 kJ/mol
→ CC1(C#CF)CC1.F: barrier 366 ± 2 kJ/mol
→ C=C(C)C#CF.CF: barrier 422 ± 2 kJ/mol